Reactions found by calculation (gas phase, electronic energies; reactants and products apart; machine-learned potential, ±0.7 kcal/mol)

F[B:3](F)[F:4].O[B:1](C1=CC1)[OH:2] → F[B:3](F)[OH:2].O[B:1](C1=CC1)[F:4] (exchange): broken B1–O2, B3–F4; formed B1–F4, O2–B3; barrier 9.3 kcal/mol, energy change 8.1 kcal/mol

F[B:3](F)[F:4].O[B:2](O)[C:1]1=CC1 → F[B:3](F)[C:1]1=CC1.O[B:2](O)[F:4] (exchange): broken C1–B2, B3–F4; formed C1–B3, B2–F4; barrier 25.6 kcal/mol, energy change 0.7 kcal/mol